[R]C=CCCl with vinyl alcohol (addition): calculated barriers against R (gas phase, no zero-point energy; relative to separate molecules; lowest routes found; machine-learned potential)

R = hydroxy: C=CO.O/C=C/CCl → OCCC(O)/C=C\Cl

| R | barrier (kcal/mol) | reaction energy (kcal/mol) |
|---|---|---|
| fluoromethyl | 36.9 ± 2.1 | -22.0 ± 0.6 |
| hydroxymethyl | 38.5 ± 0.7 | -19.6 ± 0.6 |
| carboxy | 39.8 ± 0.7 | -20.2 ± 0.7 |
| isopropyl | 40.3 ± 0.7 | -18.6 ± 0.7 |
| methoxycarbonyl | 40.4 ± 0.8 | -19.5 ± 0.8 |
| hydroxy | 41.8 ± 0.6 | -17.1 ± 0.6 |
| dihydroxyboryl | 43.1 ± 0.7 | -18.2 ± 0.7 |